Calculated reaction energies (gas phase, no zero-point energy; relative to separate molecules; ±0.03 eV)

Start: CCC12CB1C2=O
- CCC1=CBC1=O: energy change -1.21 eV

Start: N=CO.Oc1ccccc1
- N[C@@H](O)[C@@H]1C=CC=CC1=O: energy change 0.28 eV
- NC(O)Oc1ccccc1: energy change -0.41 eV
- O=CNC1C=CC(O)=CC1: energy change 0.14 eV
- O=CNC1CC=CC=C1O: energy change 0.12 eV
- N=C(O)C1C=CCC(O)=C1: energy change 0.28 eV
- N=C(O)C1C=CCC=C1O: energy change 0.25 eV

Start: NC#CCSC=C1CC1
- C=C=C(N)C1(C=S)CC1: energy change -0.92 eV
- N=C=CCSC=C1CC1: energy change -0.52 eV